Lowest calculated barriers found (gas phase, no zero-point energy; products apart)

Start: O[C@H]1CC=C2C[C@@]1(O)O2
1. C=C(O)C(O)CC=C=O; activation energy 46 ± 2 kJ/mol; reaction energy -241 ± 2 kJ/mol
2. C=C=CCC(O)C(=O)O; activation energy 104 ± 8 kJ/mol; reaction energy -276 ± 2 kJ/mol
Start: CC(CO)C(=O)Br
1. Br.CC1COC1=O; activation energy 134 ± 2 kJ/mol; reaction energy 59 ± 2 kJ/mol  (loss of hydrogen bromide)
2. Br.CC(=C=O)CO; activation energy 158 ± 2 kJ/mol; reaction energy 131 ± 2 kJ/mol  (loss of hydrogen bromide)
3. C/C=C(/O)Br.C=O; activation energy 192 ± 2 kJ/mol; reaction energy 167 ± 2 kJ/mol  (loss of formaldehyde)
4. C=C(C)C(=O)Br.O; activation energy 235 ± 2 kJ/mol; reaction energy 46 ± 2 kJ/mol  (loss of water)
5. C=CC.O=C(O)Br; activation energy 280 ± 2 kJ/mol; reaction energy 62 ± 2 kJ/mol  (loss of propene)
6. C/C(CO)=C(/O)Br; activation energy 334 ± 2 kJ/mol; reaction energy 77 ± 2 kJ/mol  ([1,3] hydrogen shift)
7. C=O.CCC(=O)Br; activation energy 398 ± 2 kJ/mol; reaction energy 83 ± 2 kJ/mol  (loss of formaldehyde)
Start: C=C[C@H](Br)[C@](F)(Cl)Br
1. FC(Cl)(Br)/C=C/CBr; activation energy 197 ± 9 kJ/mol; reaction energy -9 ± 2 kJ/mol  ([1,3] shift of a group)
2. C=CC(Cl)C(F)(Br)Br; activation energy 205 ± 2 kJ/mol; reaction energy 10 ± 2 kJ/mol
3. Br.C=C/C(Br)=C(/F)Cl; activation energy 239 ± 2 kJ/mol; reaction energy 68 ± 2 kJ/mol  (loss of hydrogen bromide)
4. C=C/C(Br)=C(\F)Br.Cl; activation energy 263 ± 2 kJ/mol; reaction energy 67 ± 2 kJ/mol  (loss of hydrogen chloride)
5. C=C/C(Br)=C(/Cl)Br.F; activation energy 295 ± 2 kJ/mol; reaction energy 45 ± 2 kJ/mol  (loss of hydrogen fluoride)